Isomers, calculated energies in kcal/mol (gas phase, no zero-point energy; best shapes found)

CCC1=CN(N)C(=O)C1  0.0
CCc1cc(O)n(N)c1  9.8 ± 0.6
CCC(=C/C=O)/C=N/N  22.0 ± 0.6
CCC1C=[N+]([NH-])C(=O)C1  22.8 ± 0.6
CCC1=[C-]N([NH3+])C(=O)C1  71.7 ± 0.7

C=C(C)/C=N/C=N/C  0.0
C=C(C)/C=N\C=N\C  5.6 ± 0.6
C=C(C)C1N=CN1C  16.2 ± 0.6

C=C(CCC(=O)S)COC=O  0.0
CC(=S)OC1(COC=O)CC1  18.1 ± 0.8
O=C(S)CC1OCC2(CC2)O1  23.2 ± 0.8
C=C(S)OC1(COC=O)CC1  33.0 ± 0.8
C=C(OC1(CO)CC1)SC=O  42.4 ± 0.8

C=C(F)[C]NC  0.0
CNC1=C(F)C1  16.0 ± 0.4
CNC1C=C1F  17.6 ± 0.4

CC[C@@H](NC(C)=O)[C@H](C)N  0.0
CC[C@H]1N[C@@](C)(O)C[C@@H]1N  9.7 ± 0.7
CC[C@@H](N)[C@@H](N)CC(C)=O  13.8 ± 0.7
CC[C@@H](N)[C@@H](N)/C=C(/C)O  20.6 ± 0.7

CCC1=NCCN=C1C  0.0
CCC1=NC=CC1(C)N  2.7 ± 0.6
CCC1=C(C)C(N)C=N1  3.6 ± 0.6
CCC1=C(C)NCC=N1  4.5 ± 0.6
CCC1=NC[C@@H]2N[C@]12C  12.4 ± 0.6
C=N/C(CC)=C(/C)C=N  19.2 ± 0.6

C=CN(CC)C(=S)Cl  0.0
C=C/N=C(\Cl)SCC  1.4 ± 0.6
C=CS/C(Cl)=N/CC  6.0 ± 0.6
CC[N+]1=CCC1([S-])Cl  30.8 ± 0.6
[CH2-]/[N+](=C\CC)C(=S)Cl  49.5 ± 2.1

C=C([O-])CNO  0.0
C/C([O-])=C\NO  5.9 ± 0.4
CC(=O)CN[O-]  14.3 ± 0.4
CC(=O)C[N-]O  26.0 ± 0.4

CC[C@H]1P[C@@H](C)N[C@H]1C  0.0
CC[C@H]1P[C@H](C)N[C@H]1C  0.5 ± 0.6
C/C=N\[C@@H](C)[C@H](P)CC  17.2 ± 0.6

C=NC(C)/C(O)=N/O  0.0
C=NC(C)/C(O)=N\O  4.6 ± 0.6
CNC(C)C(=O)N=O  20.6 ± 2.1
C[C@@H]1N(C)[C@@]1(O)N=O  32.4 ± 0.6